Loss of hydrogen fluoride, calculated (gas phase, no zero-point energy; closed-shell steps only; ±0.6 kcal/mol)

barrier in kcal/mol
C=CC(=O)C1=CC(F)NCC1 → C=CC(=O)C1=CC=NCC1.F: 38.9
COC(C)(F)NC=S → CO/C(C)=N/C=S.F: 42.4
CC1=CN[C@@H](F)[C@@H]1Cl → Cc1c[nH]cc1Cl.F: 43.3
CC(F)(Cl)N1PC(=S)CCS1 → C=C(Cl)N1PC(=S)CCS1.F: 47.7
CS[C@@](F)(Br)CO[C@H](N)N=O → CS/C(Br)=C\OC(N)N=O.F: 53.5
CC1(F)CNCN(O)C1 → C=C1CNCN(O)C1.F: 60.1
C[C@@H]1C=C(CS)C[C@H](F)C1 → CC1C=CCC(CS)=C1.F: 60.5
CC1(F)CNCN(O)C1 → CC1=CNCN(O)C1.F: 61.5
NCC#CCCF → C=CC#CCN.F: 62.1
CC(C)C#CCCF → C=CC#CC(C)C.F: 62.2
FCCC#CCl → C=CC#CCl.F: 62.3
C[C@@]1(F)[C@H](F)O[C@@H]1N → C=C1[C@H](F)O[C@@H]1N.F: 70.2
C=CC/C(C)=C(\C)F → C=C=C(C)CC=C.F: 70.7
C=CCCC#CCF → C=C=C=CCC=C.F: 73.1
CS(=O)CC#CCF → C=C=C=CS(C)=O.F: 73.2
CC(C)CC#CC(F)F → CC(C)C=C=C=CF.F: 74.3
CC#CC(F)F → C=C=C=CF.F: 74.5
CC#CCC#CC(F)(F)F → CC#CC=C=C=C(F)F.F: 74.8
N#CCC#CC(F)(F)F → F.N#CC=C=C=C(F)F: 75.1
CC[C@@]1(P)C[C@]1(C)F → CCC1(P)C=C1C.F: 75.6